Computed reactant, transition state and product (electronic energies, gas phase; ±0.7 kcal/mol)

CC(O)(C=N)C(=O)C(=N)Cl → C[C@]1(O)C(=O)C(=N)N[C@@H]1Cl

Start (Å)
C -0.6 1.0 1.4
C 0.1 0.7 0.1
O 0.0 2.0 -0.6
C 1.5 0.4 0.2
N 2.0 -0.6 -0.4
C -0.6 -0.3 -0.7
O -1.0 -0.0 -1.9
C -0.9 -1.8 -0.3
N -1.4 -2.6 -1.0
Cl -0.3 -2.3 1.3
H -0.2 1.9 1.8
H -0.5 0.2 2.1
H -1.7 1.3 1.3
H -0.2 1.7 -1.6
H 2.1 1.0 0.9
H 3.0 -0.7 -0.3
H -1.7 -2.2 -1.9

Saddle point (Å), 30.3 kcal/mol above the start
C -0.6 1.2 1.5
C -0.0 0.9 0.1
O -0.1 2.0 -0.8
C 1.3 0.3 0.1
N 1.4 -1.0 -0.0
C -0.9 -0.3 -0.6
O -1.9 -0.1 -1.2
C -0.2 -1.6 -0.5
N -0.0 -2.5 -1.4
Cl -0.6 -2.3 1.3
H 0.0 2.0 1.9
H -0.5 0.3 2.1
H -1.6 1.5 1.4
H -0.9 2.0 -1.2
H 2.2 0.9 0.2
H 2.2 -1.5 -0.0
H -0.6 -2.2 -2.3

Product (Å), -22.6 kcal/mol from the start
C -1.1 1.1 1.4
C -0.1 0.6 0.3
O 0.4 1.7 -0.4
C 1.1 -0.2 0.7
N 1.4 -1.0 -0.4
C -0.8 -0.3 -0.8
O -1.9 -0.2 -1.2
C 0.3 -1.3 -1.2
N 0.2 -2.2 -2.1
Cl 0.8 -1.1 2.2
H -0.6 1.7 2.1
H -1.5 0.2 1.9
H -1.9 1.6 0.9
H -0.3 2.2 -0.8
H 1.9 0.5 0.9
H 2.2 -1.6 -0.4
H -0.7 -2.2 -2.5

Bond lengths, start to saddle to product (Å; atoms in order): C8–Cl10 1.73, 1.94, 3.42; C4–Cl10 3.36, 3.46, 1.82; N5–C8 3.08, 1.73, 1.38